Loss of methanethiol: 10 computed examples (gas phase, electronic energies; products apart; closed-shell steps only; from a machine-learned potential)

(reaction energy, barrier; kcal/mol)
CSC(S)/C=N/PO → CS.OP/N=C/C=S: 19.3 ± 0.6, 39.4 ± 0.6
CN/N=N/CSC → C=N/N=N\C.CS: 29.0 ± 0.5, 78.0 ± 0.5
CS[C@H]1CCCO[C@@H]1C → CC1C=CCCO1.CS: 23.4 ± 0.6, 77.6 ± 0.6
CC/C(=C/C=O)C(C)CS → C/C=C(/C=C=O)CC.CS: 22.2 ± 0.7, 77.6 ± 2.1
C=C=CC(C)(F)SC → C#C/C=C(\C)F.CS: 20.8 ± 0.6, 59.4 ± 0.6
CS[C@]1(C)O[C@@H](C)C=C1C → CS.Cc1cc(C)c(C)o1: 4.7 ± 0.7, 39.3 ± 0.7
C=C=CC(C)(F)SC → C#C/C=C(/C)F.CS: 21.5 ± 0.6, 62.5 ± 0.6
CCC1=CC1(C)CS → C/C=C1C=C/1C.CS: 27.8 ± 0.6, 84.8 ± 0.6
CC/C(CS)=N/N → CCC#[N+][NH-].CS: 46.7 ± 0.5, 81.0 ± 0.5
CSC1(NCN)NCCO1 → CS.NCNC1=NCCO1: 3.5 ± 0.7, 21.2 ± 0.7